Lowest calculated barriers found (gas phase, no zero-point energy; reactants and products apart; closed-shell steps only; ±0.6 kcal/mol)

C=P(C)(C)C.N=CF
  CP(C)(C)(C)/N=C\F   barrier 5.2 kcal/mol, ΔE = -11.1 kcal/mol
  CP(C)(C)(F)CC=N   barrier 8.6 kcal/mol, ΔE = -41.5 kcal/mol

COC(C)OC(=N)C(C)=C=O
  CC(=C=O)C#N.COC(C)O   barrier 66.2 kcal/mol, ΔE = +14.1 kcal/mol
  C=C(C=O)C(=N)OC(C)OC   barrier 79.9 kcal/mol, ΔE = +1.8 kcal/mol

C=C(N=C=NCO)NC
  C=C(NC)NC#N.C=O   barrier 39.5 kcal/mol, ΔE = +12.5 kcal/mol
  CN/C(CCO)=N/C#N   barrier 51.4 kcal/mol, ΔE = -27.3 kcal/mol
  C=C(N=C=N)NC.C=O   barrier 55.8 kcal/mol, ΔE = +15.7 kcal/mol
  CN/C(C)=N/[C]/N=C\O   barrier 60.2 kcal/mol, ΔE = +17.8 kcal/mol
  C=C(/N=C/N=C/O)NC   barrier 60.3 kcal/mol, ΔE = -10.3 kcal/mol
  C/N=C(/C)N=C=NCO   barrier 64.5 kcal/mol, ΔE = -6.3 kcal/mol